Isomers, calculated energies in kcal/mol (gas phase, electronic energies; best shapes found; ±0.6 kcal/mol)

Cc1ccc([SiH2]OCCC#N)cc1 < CC1C=CC(=[SiH]OCCC#N)C=C1 < CC1=C[C@H]2C(=CC1)[Si@H]2OCCC#N
0, 52, 55

C=C(O)/C=C(/C)C(=C)C < C=C(C)C(C)=C=C(C)O < CC(=O)C1=C(C)C1(C)C
0, 11, 18